Lowest calculated barriers found (gas phase, electronic energies; products apart; from a machine-learned potential)

reactant: C=C(C)OC(=C=C=C=O)CN
product: CC(=O)CC(=C=O)C#CCN
reaction energy: -28 ± 1 kcal/mol
barrier: 25 ± 1 kcal/mol

reactant: C=C(C)OC(=C=C=C=O)CN
product: C=C(C)OC(=C)C#CC(N)=O
reaction energy: -29 ± 1 kcal/mol
barrier: 49 ± 1 kcal/mol

reactant: C=C(C)OC(=C=C=C=O)CN
product: C=C(C)OC#CC=C=O.C=N
reaction energy: 24 ± 1 kcal/mol
barrier: 49 ± 1 kcal/mol

reactant: C=C(C)OC(=C=C=C=O)CN
product: C=C(C)O/C(C#CC=O)=C/N
reaction energy: -15 ± 1 kcal/mol
barrier: 55 ± 1 kcal/mol

reactant: CNC1(CO)ONO[SiH2]1
product: C/[NH+]=C(/CO)[SiH2][O-].N=O
reaction energy: 18 ± 2 kcal/mol
barrier: 15 ± 1 kcal/mol

reactant: CCN1CC1=C=NC(=O)Br
product: C=C(C#[N+]C(=O)Br)[N-]CC
reaction energy: 18 ± 1 kcal/mol
barrier: 37 ± 2 kcal/mol

reactant: CCN1CC1=C=NC(=O)Br
product: CCN1CC1(C#N)C(=O)Br
reaction energy: -37 ± 1 kcal/mol
barrier: 55 ± 1 kcal/mol

reactant: CCN1CC1=C=NC(=O)Br
product: Br.O=C=NC1=C2CN2CC1
reaction energy: 0 ± 1 kcal/mol
barrier: 56 ± 1 kcal/mol

reactant: CCN1CC1=C=NC(=O)Br
product: CCN1C2=C(/N=C(\O)Br)C21
reaction energy: 32 ± 1 kcal/mol
barrier: 57 ± 1 kcal/mol